Substituent effects on [R]CCl with hydroxide (substitution at carbon), calculated (gas phase, electronic energies; relative to the pair in contact; products in contact; lowest routes found; from a machine-learned potential)

R = cyclobutyl: ClCC1CCC1.[OH-] → OCC1CCC1.[Cl-]

| R | barrier (kcal/mol) | reaction energy (kcal/mol) |
|---|---|---|
| 4-nitrophenyl | 7.7 ± 0.8 | -39.8 ± 0.8 |
| vinyl | 7.1 ± 0.4 | -50.0 ± 0.4 |
| H | 2.4 ± 0.2 | -53.2 ± 0.2 |
| cyclobutyl | 6.1 ± 0.5 | -51.5 ± 0.5 |
| allyl | 6.8 ± 0.4 | -50.0 ± 0.4 |
| dimethylphosphino | 10.4 ± 0.5 | -45.5 ± 0.4 |
| benzyl | 7.5 ± 0.7 | -40.0 ± 0.7 |
| 4-(trifluoromethyl)phenyl | 8.7 ± 0.9 | -40.1 ± 0.9 |